Isomers by computed energy, eV (gas phase, no zero-point energy; best shapes found; machine-learned potential, ±0.03 eV)

CC1=CCC(CBr)C1=S < CC1=CCC(CBr)=C1S < CC1=C(S)C(CBr)C=C1 < C=C/C(C)=C1/SC1CBr < C/C(C=S)=C/C/C=C/Br
0.00, 0.22, 0.35, 1.28, 1.30